Isomers, calculated energies in kcal/mol (gas phase, electronic energies; best shapes found; ±0.6 kcal/mol)

isomer,energy
C=C(O)C(C)(Br)C=C=O,0.0
C[C@]1(Br)C(=C=O)[C@@]1(C)O,16.0
C=C(O)C(C)(Br)C#CO,32.9